Easiest reactions found, calculated (gas phase, no zero-point energy; reactants and products apart; closed-shell steps only; from a machine-learned potential)

reaction, barrier, reaction energy (kcal/mol)
C/N=N\Cc1ccncc1 >> C=NN1CC12C=CN=CC2  58.0 ± 0.7  34.1 ± 0.7
C/N=N\Cc1ccncc1 >> C=NN=C.c1ccncc1  66.1 ± 0.7  11.0 ± 0.7
C/N=N\Cc1ccncc1 >> CN1N=C[C@H]2C=CN=C[C@H]21  73.2 ± 0.8  6.1 ± 0.7
BC1NN1C#N >> BN(C#N)C=N  29.4 ± 0.5  -76.2 ± 0.4
BC1NN1C#N >> BN/C=N/C#N  30.7 ± 2.0  -86.1 ± 0.4
BC1NN1C#N >> B1N=CN2NC12  67.0 ± 0.4  -32.2 ± 0.4
CC(C)(N)C(Cl)Cl >> CC(C)([NH3+])[C-](Cl)Cl  62.2 ± 0.5  57.8 ± 0.5
CC(C)(N)C(Cl)Cl >> C=C(C)C(Cl)Cl.N  72.8 ± 0.5  19.1 ± 0.5
CC(C)(N)C(Cl)Cl >> C.CC(=N)C(Cl)Cl  88.5 ± 2.1  17.9 ± 0.5
CCC[C@H]([SiH3])[C@](C)(N)F >> CCC/C=C(\C)N.F[SiH3]  17.9 ± 0.6  -13.7 ± 0.6
CCC[C@H]([SiH3])[C@](C)(N)F >> CCC/C([SiH3])=C(/C)N.F  40.4 ± 0.6  15.1 ± 0.7
CCC[C@H]([SiH3])[C@](C)(N)F >> CCCC([SiH3])C(C)=N.F  42.3 ± 0.6  13.9 ± 0.6
CCC[C@H]([SiH3])[C@](C)(N)F >> CCC/C([SiH3])=C(\C)F.N  73.3 ± 0.6  20.4 ± 0.6
CCC[C@H]([SiH3])[C@](C)(N)F >> CC(=N)F.CCCC[SiH3]  99.8 ± 0.6  16.5 ± 0.6
CNCNOC.PC(S)/C=C/Br >> CONCN(C)[C@H](CBr)[C@H](P)S  48.1 ± 0.8  -19.3 ± 0.8
CC(/C=C/CS)O/N=C\N >> C/C=C/[C@H](CS)[C@H](N)N=O  42.1 ± 0.8  18.7 ± 0.7
CC(/C=C/CS)O/N=C\N >> C/C=C\[C@H](CS)[C@@H](N)N=O  50.6 ± 0.8  16.1 ± 0.7
CC(/C=C/CS)O/N=C\N >> C/C=C\C=C/S.N/C=N\O  79.8 ± 0.7  13.6 ± 0.7
FC12NN1CO2 >> C=NNC(=O)F  28.1 ± 0.4  -53.9 ± 0.4
FC12NN1CO2 >> FC1=NNCO1  47.4 ± 0.4  -34.3 ± 0.4
FC12NN1CO2 >> N=C(F)NC=O  54.3 ± 0.5  -75.0 ± 0.4
CN(C)C(C)(N)C#N >> C=NC.CC(N)=C=N  66.9 ± 0.6  44.5 ± 0.6
CN(C)C(C)(N)C#N >> C.CN(C)C(=N)C#N  89.0 ± 2.1  6.7 ± 0.6